Loss of hydrogen chloride, calculated (gas phase, no zero-point energy; closed-shell steps only; machine-learned potential, ±0.02 eV)

barrier in eV
C[C@@H](N)SC[C@@H](S)Cl → CC(N)S/C=C/S.Cl: 2.01
C=C(OC)C(C)(Cl)C=N → C=C(C=N)C(=C)OC.Cl: 2.18
CC(Cl)C1=NCCSC1 → C=CC1=NCCSC1.Cl: 2.43
FC1(Cl)CC=NC1 → Cl.FC1=CN=CC1: 2.58
CC1(CCCl)CN1 → C=CC1(C)CN1.Cl: 2.66